Loss of nitrogen, calculated (gas phase, electronic energies; products apart; closed-shell steps only)

(barrier, reaction energy; kcal/mol)
CC(C)CCCN=[N+]=[N-] → CC(C)CCC=N.N#N: 41.9 ± 2.1, -51.8 ± 0.6
CSCCCC=[N+]=[N-] → C=CCCSC.N#N: 31.1 ± 0.6, -47.2 ± 0.6
CS(=O)(=O)CCCC=[N+]=[N-] → CS(=O)CCCC=O.N#N: 72.2 ± 2.2, -43.8 ± 0.7
N=N/C=C/S → C=CS.N#N: 79.2 ± 0.3, -49.7 ± 0.3
CC(C)CCCC(=O)N=[N+]=[N-] → CC(C)CCCN=C=O.N#N: 27.2 ± 0.8, -52.8 ± 0.8
CC(=O)OCCCN=[N+]=[N-] → CC(=O)OCCC=N.N#N: 41.4 ± 2.1, -52.0 ± 0.7
[N-]=[N+]=NCCCBr → C=NCCBr.N#N: 44.9 ± 2.1, -43.3 ± 0.5
[N-]=[N+]=NCCCC1CC1 → N#N.N=CCCC1CC1: 42.1 ± 2.1, -51.5 ± 0.6
CCCCCN=[N+]=[N-] → CCCC1CN1.N#N: 43.5 ± 2.1, -35.7 ± 0.6
C#C/N=N\CC(C)C → C#CCC(C)C.N#N: 63.3 ± 0.7, -67.2 ± 0.6
CS(=O)(=O)CCCC(=O)N=[N+]=[N-] → CS(=O)(=O)CCCN=C=O.N#N: 28.5 ± 0.9, -51.9 ± 0.8
CCCCCN=[N+]=[N-] → CCCCC=N.N#N: 42.2 ± 2.1, -51.5 ± 0.6